Calculated relative energies of isomers, kcal/mol (gas phase, no zero-point energy; best shapes found; ±0.6 kcal/mol)

C=[N+]([NH-])CSC(C)C(N)=O < C[C@H]1SCN2C[C@@]1(N)ON2 < C=NC[C@@]1(N)ONS[C@@H]1C < CC1SCN(NO)CC1=N < CC1SCN(NO)C=C1N
0, 15, 21, 27, 29

---

CN1OCPC=C1N=O < C=P/C=C(/N=O)N(C)O < CN1[OH+]CP=C/C1=N/[O-]
0, 8, 43

---

C[C@H]1C(=O)[C@@H]2C[C@H]1C(=C=O)P2 < C[C@@H]1[C@H]2C[C@@H]3P(C2=C=O)[C@]13O < CCC1CC(=C=O)PC1=C=O < C[C@H]1C(O)=C2C[C@H]1C(=C=O)P2 < C[C@H]1C(O)=C2C[C@H]1C(C=O)=P2 < C[C@H]1C(=O)[C@]23C[C@H]1[C@@]2(C=O)P3 < C[C@H]1C(O)=C=C[C@H]1C(=P)C=O
0, 8, 17, 48, 49, 61, 78

---

CNCC(C)C#N < CC1CN(C)C1=N < CNCC(C)=C=N
0, 11, 27

---

C=C1O[C@](O)(F)[C@@H]1F < C#CC(F)C(O)(O)F < OC(O)(F)C=C=CF
0, 6, 8

---

C=C1CC(SC)C(=O)S1 < C=C1CC(SC)=C(O)S1 < C=C(S)CC(=C=O)SC < C=C=CC(SC)C(O)=S
0, 15, 29, 39

---

N#C[C@H]1BC[C@@H](N)OC1 < CBC(C#N)COC=N < NC1CBN=C=CCO1 ≈ N=C=C1BCC(N)OC1 < N#CC(BCC=N)CO < NC1C[B-]23[NH+]=C2C3CO1
0, 6, 12, 12, 14, 32

---

CNC(C)(O)NCO < CNC(C)(CO)NO < C[NH2+]C(C)(CO)[N-]O
0, 36, 88

---

NC(=S)/C=C(\O)CF < NC(=S)/C=C(/O)CF < N=C(S)/C=C(/O)CF < NC(S)=C=C(O)CF < [NH3+]C([S-])=C=C(O)CF
0, 8, 20, 44, 63

---

ClCC1=NNCC1 < Cl/C=C1/CCNN1 < Cl[C@H]1[C@@H]2CCNN12 < Cl/C=C1/C[CH-]N[NH2+]1
0, 12, 33, 97